Loss of carbon dioxide, calculated (electronic energies, gas phase; products apart; closed-shell steps only; ±0.8 kcal/mol)

barrier, reaction energy in kcal/mol
CN(/C=C/C(C)(C)C)CCC(=O)O>>CCN(C)/C=C/C(C)(C)C.O=C=O  78.4  -5.0
CN(/C=C/CC(=O)O)C[SiH3]>>C=CCN(C)C[SiH3].O=C=O  51.4  +0.2
CN(/C=C/C(F)(F)F)CCC(=O)O>>CCN(C)/C=C/C(F)(F)F.O=C=O  76.8  -5.6
CS/C=C/N(C)CCC(=O)O>>CCN(C)/C=C/SC.O=C=O  79.8  -5.4
CN(/C=C/C(=O)O)CCO>>C=CN(C)CCO.O=C=O  58.5  +2.0
NC#CC(C=C=O)C(=O)O>>NC=C=CC=C=O.O=C=O  40.7  -13.4